Calculated reactions, lowest barriers found (gas phase, no zero-point energy; reactants and products apart; closed-shell steps only; machine-learned potential)

CC(S)CC#N.SC=C=C1CO1

| product | barrier (kcal/mol) | reaction energy (kcal/mol) |
|---|---|---|
| CC(S)CC(=N)[O+]1C=C1/[C-]=C/S | 60.5 ± 0.8 | +56.9 ± 0.9 |

C=C(BC(C)C)C(C)OC

| product | barrier (kcal/mol) | reaction energy (kcal/mol) |
|---|---|---|
| CO[C@@H]1C[C@@]1(C)BC(C)C | 73.5 ± 0.8 | +6.1 ± 0.7 |
| C=CBC(C)C.C=COC | 81.8 ± 2.1 | +23.1 ± 0.7 |
| CO[C@@H](C)[C@H]1B[C@@H](C)CC1 | 82.0 ± 0.7 | -12.8 ± 0.7 |
| C.C=CBC(=C)C(C)OC | 82.3 ± 2.1 | +15.3 ± 0.7 |

C[C@@H]1OC=C2C[C@H]21

| product | barrier (kcal/mol) | reaction energy (kcal/mol) |
|---|---|---|
| C[C@H]1[C@@H]2C[C@]12C=O | 20.0 ± 0.3 | -21.6 ± 0.3 |

C/C=N/S.CCO/N=C/Br

| product | barrier (kcal/mol) | reaction energy (kcal/mol) |
|---|---|---|
| CCON[C@@H](Br)[C@@H](C)N=S | 27.6 ± 0.7 | +0.2 ± 2.1 |
| CCON[C@@H](Br)[C@H](C)N=S | 28.6 ± 0.8 | +1.3 ± 2.1 |
| CCON(CBr)C(C)N=S | 32.1 ± 2.1 | +0.9 ± 2.1 |
| C=CN(S)C(Br)NOCC | 33.1 ± 0.7 | -6.9 ± 0.7 |

C=C=C(N)CS.CC1(O)CNO1

| product | barrier (kcal/mol) | reaction energy (kcal/mol) |
|---|---|---|
| C=C=C(N)CS.CC(=O)CNO | 14.2 ± 0.8 | -12.6 ± 0.8 |

C=C(CCNO)C(C)C

| product | barrier (kcal/mol) | reaction energy (kcal/mol) |
|---|---|---|
| C=C(CC=N)C(C)C.O | 62.1 ± 0.7 | -25.9 ± 0.6 |

N#COC=O.N#COCCl

| product | barrier (kcal/mol) | reaction energy (kcal/mol) |
|---|---|---|
| O=C=N/C(=N\C=O)OCCl | 19.8 ± 0.7 | -47.9 ± 0.7 |
| N#CO[C@@H](O)[C@H](Cl)OC#N | 87.5 ± 0.7 | -6.1 ± 0.7 |

CC1(C(O)=C=C=S)CC1

| product | barrier (kcal/mol) | reaction energy (kcal/mol) |
|---|---|---|
| CC1(C(=O)C#CS)CC1 | 35.8 ± 0.7 | +2.7 ± 0.6 |
| CC1=C(O)C#CSCC1 | 57.1 ± 2.1 | +9.6 ± 0.7 |